Isomers by computed energy, kcal/mol (electronic energies, gas phase; best shapes found; machine-learned potential, ±0.6 kcal/mol)

| isomer | energy |
|---|---|
| O=C=C([BH2-]Cl)C(=[OH+])F | 0 |
| BC(C(=O)F)C(=O)Cl | 5 |
| B/C(C(=O)Cl)=C(\O)F | 11 |
| BC1=C(Cl)OC1(O)F | 36 |

| isomer | energy |
|---|---|
| C[Si](C)(C)[C@H]1C=CCC[C@@H]1[N+](=O)[O-] | 0 |
| C[Si](C)(C)[C@H]1C=CCC[C@@H]1ON=O | 3 |
| C[Si](C)(C)C1/C=C\CC/C=[N+](/[O-])O1 | 30 |